Calculated reactions, lowest barriers found (gas phase, electronic energies; relative to separate molecules; products in contact)

C=CCC([O-])CO

| product | reaction energy (kJ/mol) | barrier (kJ/mol) |
|---|---|---|
| C=CCC(O)C[O-] | 7 ± 1 | 18 ± 1 |
| C=[C-]CC(O)CO | 108 ± 1 | 112 ± 1 |
| C=CC.[O-]/C=C\O | 32 ± 1 | 146 ± 1 |
| C=C[CH-]C(O)CO | 59 ± 1 | 154 ± 1 |
| C=CCC(O)[CH-]O | 158 ± 1 | 222 ± 1 |
| C[C@@H]1C[C@@H]([O-])CO1 | -1 ± 1 | 255 ± 1 |


C1N2OP12.CN[C@@H]1C[C@@H]1N

| product | reaction energy (kJ/mol) | barrier (kJ/mol) |
|---|---|---|
| CN[C@@H]1C[C@@H]1NP1ON1C | -194 ± 3 | 176 ± 3 |


O=NC(=O)C1(O)CC1=O

| product | reaction energy (kJ/mol) | barrier (kJ/mol) |
|---|---|---|
| O=NC1=C(O)CC(=O)O1 | -211 ± 9 | 51 ± 9 |